[1,4] hydrogen shift: 12 computed examples (gas phase, electronic energies; closed-shell steps only)

(reaction energy, barrier; kcal/mol)
CC[SiH](C)C(=C=CO)NO>>CC[SiH](C)C(/C=C\O)=[NH+]/[O-]  -30.2 ± 0.7  18.3 ± 0.7
[BH3-]C1C=CC(=[NH2+])O1>>B[C@@H]1C=C[C@@H](N)O1  0.1 ± 0.5  25.5 ± 0.5
N=C1O[C@@H](S)CO[C@]1(O)CS>>[NH2+]=C1O[C@@H](S)CO[C@]1([O-])CS  26.0 ± 0.8  28.3 ± 0.8
CSN(O)/C=C/CF>>CS/[N+]([O-])=C/CCF  -5.1 ± 0.6  32.0 ± 0.6
C=NC1N=CC=C1N>>C=[NH+]C1[N-]C=CC1=N  33.6 ± 0.6  35.6 ± 0.6
N=C=C(Br)N=O>>N#C/C(Br)=[NH+]/[O-]  -21.4 ± 0.4  41.1 ± 0.6
OC#CNO>>[O-][NH+]=C=CO  -4.8 ± 0.4  41.3 ± 0.4
C=CCN(C=C)C(C)C>>C=C[CH-]/[N+](=C\C)C(C)C  19.7 ± 0.7  43.9 ± 0.6
CC1CC(NS)=C1ON>>C[C@@H]1C/C(=[NH+]\[S-])[C@H]1ON  -1.7 ± 0.6  55.5 ± 0.7
C=C(Cl)P(CC)CCC>>C/C=P(/CCC)=C(\C)Cl  39.5 ± 0.6  67.1 ± 0.7
C=C1[NH+]=C(C)C([O-])=NO1>>C=C1N=C(C)C(O)=NO1  -26.1 ± 0.6  81.5 ± 0.6
C=C1C(=O)CCCC1=C=N>>CC1=C([O-])CCC=C1C#[NH+]  37.6 ± 2.1  89.3 ± 2.2